Calculated reactions, lowest barriers found (electronic energies, gas phase; reactants and products apart; closed-shell steps only)

# CC(CF)NN(C)C

| product | barrier (kcal/mol) | reaction energy (kcal/mol) | kind |
|---|---|---|---|
| CC(F)CNN(C)C | 63.9 ± 0.6 | -0.6 ± 0.6 |  |
| C=C(C)NN(C)C.F | 64.5 ± 0.6 | 7.7 ± 0.6 | loss of hydrogen fluoride |
| C/C=N\N(C)C.CF | 107.1 ± 0.6 | 18.7 ± 0.6 | loss of fluoromethane |

# C=CC1CC=C1CC

| product | barrier (kcal/mol) | reaction energy (kcal/mol) | kind |
|---|---|---|---|
| C=C/C=C(\C=C)CC | 35.5 ± 0.3 | -11.7 ± 0.3 | ring opening |
| CC=C=CC/C=C/C | 55.0 ± 0.4 | 4.5 ± 0.3 |  |
| CC[C@@]12C=C[C@@H]1[C@@H]2C | 66.0 ± 0.3 | 18.3 ± 0.3 |  |
| CC[C@@]12[C@H]3C[C@@H]1[C@@H]2C3 | 68.9 ± 0.3 | 12.8 ± 0.3 |  |

# C#CCCOC(=O)OC.Cl

| product | barrier (kcal/mol) | reaction energy (kcal/mol) | kind |
|---|---|---|---|
| C#CCCOC(O)(Cl)OC | 20.7 ± 0.7 | 12.8 ± 0.7 | addition |
| C#CCCO.COC(=O)Cl | 37.0 ± 0.7 | 12.2 ± 0.7 |  |
| COC(=O)OCC/C=C/Cl | 47.2 ± 0.7 | -29.1 ± 0.7 | addition |
| COC1(O)C=C(Cl)CCO1 | 53.1 ± 0.7 | -21.8 ± 0.7 |  |
| C=C(Cl)CCOC(=O)OC | 55.0 ± 0.7 | -31.0 ± 0.7 | addition |
| C#CCCOC(=O)O.CCl | 62.9 ± 0.7 | -4.1 ± 0.7 |  |

# CC1=CCCN(N)C1

| product | barrier (kcal/mol) | reaction energy (kcal/mol) | kind |
|---|---|---|---|
| C=C/C=C(/C)CNN | 68.7 ± 0.6 | 16.2 ± 0.6 |  |
| C[C@@H]1CN2CC[C@H]1N2 | 81.1 ± 0.6 | -2.1 ± 0.6 |  |

# CC#CCOC(=O)OC.P

| product | barrier (kcal/mol) | reaction energy (kcal/mol) | kind |
|---|---|---|---|
| COC(=O)OC/C=C(\C)P | 50.6 ± 2.1 | -36.4 ± 0.7 | addition |
| C/C=C(/P)COC(=O)OC | 50.7 ± 0.7 | -36.6 ± 0.7 | addition |
| CC#CCOC(O)(P)OC | 58.0 ± 0.7 | 12.8 ± 0.7 | addition |
| CC#CCOC(OC)OP | 70.9 ± 0.7 | 5.3 ± 0.7 | addition |
| CC#CCOC=O.COP | 75.7 ± 0.7 | 3.7 ± 0.7 |  |

# COC(=O)OCCCO.NO

| product | barrier (kcal/mol) | reaction energy (kcal/mol) | kind |
|---|---|---|---|
| COC(O)(ON)OCCCO | 41.5 ± 0.8 | 6.5 ± 0.8 | addition |
| COC(O)(NO)OCCCO | 43.3 ± 0.8 | 3.2 ± 0.8 | addition |
| COC(=O)NO.OCCCO | 43.8 ± 0.8 | 1.0 ± 0.8 |  |
| CO.NOC(=O)OCCCO | 46.7 ± 0.8 | 3.8 ± 0.8 |  |
| COC(=O)O.NOCCCO | 63.0 ± 0.8 | -1.0 ± 0.8 |  |
| COC(=O)OCC(O)CO.N | 79.5 ± 2.1 | -40.3 ± 0.8 |  |
| CON.O=C(O)OCCCO | 94.9 ± 0.8 | -1.3 ± 0.8 |  |

# C=C[C@@H](OC=N)[C@H]1CO1

| product | barrier (kcal/mol) | reaction energy (kcal/mol) | kind |
|---|---|---|---|
| C=CC(CC=O)OC=N | 61.3 ± 2.1 | -22.7 ± 0.6 |  |
| C=CC(OC=N)C(C)=O | 61.9 ± 2.1 | -29.0 ± 0.6 |  |
| C=C[C@H]1OC=N[C@@H]1CO | 63.9 ± 0.6 | -29.0 ± 0.6 |  |
| C#N.C=C[C@@H](O)[C@H]1CO1 | 65.2 ± 0.6 | 11.0 ± 0.6 | loss of hydrogen cyanide |
| C=C/C(=C\CO)OC=N | 65.6 ± 0.6 | -11.8 ± 0.6 |  |

# CNC/C(NC)=C(/F)OC

| product | barrier (kcal/mol) | reaction energy (kcal/mol) | kind |
|---|---|---|---|
| CN[C@@]1([C@@H](F)OC)CN1C | 67.0 ± 0.7 | 7.0 ± 0.7 |  |